[1,5] shift of a group: 12 computed examples (gas phase, electronic energies; closed-shell steps only; machine-learned potential)

reaction energy, barrier in kcal/mol
- CC1C/C1=C(/O)C=S → C/C=C1/CSC=C1O: -31.5 ± 0.6, 27.4 ± 0.6
- CC#COC1=CN1 → CC1=CC(=N)O[C]1: -74.0 ± 0.5, 10.4 ± 2.1
- CC(C)=C(Br)C#COC=O → CC(C)(C=O)C(Br)=C=C=O: -11.1 ± 0.7, 61.9 ± 0.7
- CC1=CC(C)=C2CCC12C → C=C1C(C)=C[C@]2(C)C[C@]12C: -11.0 ± 0.4, 44.1 ± 2.0
- Cc1cccc(C2CO2)c1 → CC1=CC2=COCC1C=C2: 61.1 ± 0.5, 101.3 ± 0.5
- C/C=C(C)\C=C/P[SiH3] → C/C(=C\C=P)C(C)[SiH3]: 2.1 ± 0.6, 52.8 ± 0.7
- N=NC1=C2C(S)=CC2C=N1 → N=NC1=NC=CC12C=C2S: 0.1 ± 0.8, 28.8 ± 0.7
- N=C(O)/C(N)=C1\CS1 → N=C1[OH+]CC([S-])=C1N: 29.3 ± 0.6, 34.8 ± 0.6
- NSC=C=C1CON=C1Cl → NS/C=C1/C/C1=C(/Cl)N=O: 32.4 ± 0.7, 66.4 ± 0.7
- Cc1cccc(C2CO2)c1 → CC1=CC2=CCOC1C=C2: 62.0 ± 0.5, 90.7 ± 0.5
- CC1=CC(C)=C2CCC12C → CC1=CC(C)(C)C2=C1CC2: 8.2 ± 0.4, 53.0 ± 0.4
- C=C/C(N)=C(/C)OC → CC/C=C(/N)C(C)=O: -23.9 ± 0.6, 49.2 ± 2.1